Calculated relative energies of isomers, kcal/mol (gas phase, electronic energies; best shapes found; from a machine-learned potential, ±0.6 kcal/mol)

N#CC1=C(O)CNC=N1  0
N#CC1=NCNCC1=O  11
C=C(O)/C(C#N)=N\C=N  23
C=NC/N=C(/C#N)C=O  37

---

CC[SiH](C)C(=N)CBr  0
CC[SiH](C)/C(N)=C\Br  1
CC[Si@@]1(C)[C@@H](Br)[C@H]1N  17
CC/[Si](C)=C(/[NH3+])[CH-]Br  60

---

CB(S)CCO  0
CSBCCO  13
OCC[BH-]1C[SH+]1  31

---

COC(=O)P/C(C)=C/Cl  0
COC1(O)PC(C)=C1Cl  21
CO/C(O)=C(\Cl)C(C)=P  22